Retro-[4+2] cycloaddition, calculated (gas phase, electronic energies; closed-shell steps only; ±0.7 kcal/mol)

barrier in kcal/mol
C=C1SC=CNP1OCN | C=C=POCN.N=CC=S | 73.5
C[C@@]12C=C[C@@H]1CO2 | C=O.CC1=CC=C1 | 53.2
C/N=C1/CC(=O)N=C(C)O1 | C=C=NC.CC(=O)N=C=O | 39.9
C#CC1N=CCCN1 | C#C/C=N/C=C.C=N | 51.4
CC1SCC=C=C1C#N | C=CC#CC#N.CC=S | 36.1
C1=CC2(CON2)NCN=1 | C#CN=C.N=C1CON1 | 31.8
CC1=CCOC(F)(C=O)O1 | C=CC(C)=O.O=CC(=O)F | 29.2
C[C@@H]1SCN=C(CCl)[C@H]1C | C=N/C(=C\C)CCl.CC=S | 57.1
CC1=C=C(S)C(F)CS1 | C=S.CC#C/C(S)=C/F | 40.0
CC1SCC=C=C1C#N | C#C/C(C#N)=C\C.C=S | 37.4
OC1CNC=C=C1Cl | C=CO.N=CC#CCl | 55.3
OC1CNC=C=C1Cl | C#C/C(Cl)=C\O.C=N | 40.2